Loss of fluoride: 5 computed examples (gas phase, no zero-point energy; products in contact; machine-learned potential)

reaction energy, barrier in eV
- [O-]CC(F)Cl → ClC1CO1.[F-]: 0.35 ± 0.02, 1.21 ± 0.02
- [O-]CC(Cl)C(F)(F)F → FC1(F)OCC1Cl.[F-]: -0.02 ± 0.02, 1.52 ± 0.03
- C=C(O)[C@@H](C)[C@](Cl)(CC)NF → C=C(O)C(C)/C(Cl)=[NH+]/CC.[F-]: -1.17 ± 0.03, 2.27 ± 0.03
- [O-]CC(Cl)CF → ClC1COC1.[F-]: 0.39 ± 0.02, 1.18 ± 0.02
- [O-]CC(Cl)OC(F)(F)F → FC1(F)OCC(Cl)O1.[F-]: 0.50 ± 0.03, 1.45 ± 0.03